Calculated reactions, lowest barriers found (electronic energies, gas phase; reactants and products apart)

# CC#CC1=C(C[SiH3])OC1

| product | barrier (kcal/mol) | reaction energy (kcal/mol) | kind |
|---|---|---|---|
| C=C(C#CC)C(=O)C[SiH3] | 27 ± 1 | -24 ± 1 | ring opening |
| CC=C=C1COC12C[SiH2]2 | 52 ± 1 | 22 ± 1 |  |
| CC#C[C@@]12CO[C@@H]1[C@@H]2[SiH3] | 71 ± 2 | 17 ± 1 |  |
| CC#CC(=C=C[SiH3])CO | 81 ± 1 | 4 ± 1 |  |

# CSCC(C)=C=C(S)C=O

| product | barrier (kcal/mol) | reaction energy (kcal/mol) | kind |
|---|---|---|---|
| CSC/C(C)=C1/C(=S)C1O | 35 ± 1 | 24 ± 1 |  |
| C=C(C)/C=C(\S)C=O.C=S | 38 ± 1 | 10 ± 1 |  |
| CSC/C(C)=C\C(=S)C=O | 51 ± 1 | -13 ± 1 | [1,3] hydrogen shift |
| CSC/C(C)=C/C(=S)C=O | 51 ± 1 | -11 ± 1 | [1,3] hydrogen shift |
| CSC1C(C)=C1/C(S)=C\O | 54 ± 1 | 18 ± 1 |  |
| CS/C=C(\C)C#CC=O.S | 62 ± 1 | 22 ± 1 | loss of hydrogen sulfide |

# C=C1CC1SC.N/C(=C/F)CO

| product | barrier (kcal/mol) | reaction energy (kcal/mol) | kind |
|---|---|---|---|
| CS[C@@H]1C[C@@H]1C[C@H](F)C(=N)CO | 31 ± 1 | -44 ± 1 | addition |

# C=C1CCN1O.N#C/N=C(/Cl)Br

| product | barrier (kcal/mol) | reaction energy (kcal/mol) | kind |
|---|---|---|---|
| ON1CC[C@@]12CN=C=N[C@]2(Cl)Br | 38 ± 1 | 7 ± 1 | [4+2] cycloaddition |
| N#CN(CC1=CCN1O)C(Cl)Br | 47 ± 1 | -10 ± 1 | addition |

# C[C@@H]1C[C@@H]1SC(C)(C)O

| product | barrier (kcal/mol) | reaction energy (kcal/mol) | kind |
|---|---|---|---|
| CC(C)=O.C[C@@H]1C[C@@H]1S | 48 ± 1 | 11 ± 1 | loss of acetone |
| C=C(C)CSC(C)(C)O | 69 ± 2 | -7 ± 1 |  |
| C.CC(=O)S[C@H]1C[C@H]1C | 88 ± 1 | 3 ± 1 | loss of methane |

# CC[C@@]1(C)C[C@@]1(C)N=O

| product | barrier (kcal/mol) | reaction energy (kcal/mol) | kind |
|---|---|---|---|
| CCC1(C)CC(C)=[N+]1[O-] | 28 ± 1 | -15 ± 1 | [1,2] shift of a group |
| C/C=C(\C)C/C(C)=N/O | 48 ± 1 | -21 ± 1 |  |

# C=C1C=[N+](N)[C-]1CC

| product | barrier (kcal/mol) | reaction energy (kcal/mol) | kind |
|---|---|---|---|
| C=C1[C@@H]2N(N)[C@]12CC | 27 ± 2 | -4 ± 1 | ring closure (ring of 3) |
| [CH]N(N)C(=C=C)CC | 33 ± 1 | 4 ± 1 | ring opening |
| C=C1C[N+](=N)[C-]1CC | 43 ± 1 | -35 ± 1 | [1,3] hydrogen shift |
| C=C1CN(N)/C1=C\C | 48 ± 1 | -38 ± 1 | [1,4] hydrogen shift |

# CCC#C[C@@H](NC)[C@H](C)N

| product | barrier (kcal/mol) | reaction energy (kcal/mol) | kind |
|---|---|---|---|
| C=N.CCC=C=CC(C)N | 51 ± 1 | 18 ± 1 |  |
| CCC1NC(C)C2[C-]1[NH+]2C | 83 ± 1 | 31 ± 1 |  |
| CCC1=C[C@@H](NC)[C@H](C)N1 | 86 ± 1 | -28 ± 1 |  |
| CC/C=C1\[C@H]([C@H](C)N)N1C | 89 ± 1 | 7 ± 1 |  |
| C.CCC#CC(C=N)NC | 90 ± 2 | 19 ± 1 | loss of methane |